Computed activation energies (gas phase, electronic energies; relative to separate molecules; closed-shell steps only; machine-learned potential)

N=NC1CNC1.O=c1[nH]sc(=O)o1

| product | barrier (kcal/mol) | kind |
|---|---|---|
| O=C1NSC(O)(NN=C2CNC2)O1 | 32.3 ± 0.9 | addition |
| N=NC1CN(C2(O)NSC(=O)O2)C1 | 35.6 ± 0.9 | addition |

* * *

C=C1NC12BCCON2

| product | barrier (kcal/mol) | kind |
|---|---|---|
| C=C1[N-]C12BCCO[NH2+]2 | 42.8 ± 0.7 | hydrogen shift |
| C=C/N=C1/BCCON1 | 69.1 ± 0.7 |  |

* * *

C=C(CC)N1C=C1

| product | barrier (kcal/mol) | kind |
|---|---|---|
| CCC1=NC=CC1 | 17.5 ± 2.1 | [1,3] shift of a group |
| C#CCC.C1=NC1 | 40.8 ± 0.6 |  |

* * *

C[SiH2]C(O)=S.NC(=S)C1C=C1

| product | barrier (kcal/mol) | kind |
|---|---|---|
| C[SiH2]C(O)(S)SC(=N)C1C=C1 | 17.0 ± 0.8 | addition |
| C[SiH2][C]SSC(=N)C1C=C1.O | 50.6 ± 0.8 |  |

* * *

NCC(N)O.O=C1CNN1S

| product | barrier (kcal/mol) | kind |
|---|---|---|
| NC[C@H](O)N[C@@]1(O)CNN1S | 41.4 ± 0.8 | addition |
| CNN(S)C(=O)NCC(N)O | 59.0 ± 0.8 |  |

* * *

CCC(=S)CP.ON1[SiH2]C1S

| product | barrier (kcal/mol) | kind |
|---|---|---|
| CC/C(CP)=[S+]\[SiH2]C([S-])NO | 22.6 ± 0.8 |  |